Computed barriers for different R in [R]CC(=O)O with cyclopentadiene (addition) (electronic energies, gas phase; relative to separate molecules; lowest routes found)

R = methoxycarbonyl: C1=CCC=C1.COC(=O)CC(=O)O → COC(=O)CC(O)(O)C1C=CC=C1

R,barrier / kcal/mol,reaction energy / kcal/mol
H,38.0 ± 0.4,1.2 ± 0.4
formyl,38.4 ± 0.4,-2.6 ± 0.5
carbamoyl,38.9 ± 0.8,-1.4 ± 0.8
methoxycarbonyl,41.4 ± 0.5,-3.6 ± 0.5
dimethylamino,41.6 ± 0.8,-2.3 ± 0.8